Easiest calculated reactions found for CC#CCN=C=N, by partner (gas phase, electronic energies; reactants and products apart; closed-shell steps only; machine-learned potential, ±0.03 eV)

| partner | products | barrier (eV) | reaction energy (eV) |
|---|---|---|---|
| vinyl alcohol | CC#CCNC(=N)CC=O | 0.97 | -1.36 |
| methanol | CC#CC/N=C(/N)OC | 1.48 | -0.90 |
| phosphine | CC#CC/N=C(/N)P | 2.20 | -0.92 |
| methyl vinyl ether | CC#CCN=C=NCCOC | 2.78 | -0.56 |
| hydrogen bromide | Br.C/C=C1\CN1C#N | 1.53 | 0.33 |
| silane | C/C=C(\[SiH3])CN=C=N | 2.27 | -1.76 |
| phosphoric acid | CC#CCNC(=N)OP(=O)(O)O | 0.34 | -1.06 |
| water | CC#CCNC(=N)O | 1.73 | -1.02 |
| hydrazine | C/C(=C/CN=C=N)NN | 3.33 | -1.55 |
| hydrogen cyanide | CC#CCN(C#N)C=N | 1.22 | -0.60 |